Loss of formic acid: 5 computed examples (gas phase, no zero-point energy; products apart; closed-shell steps only; from a machine-learned potential, ±0.6 kcal/mol)

reaction energy in kcal/mol
CCC(CN)C(O)O | CCCCN.O=CO | 6
O=COC1CCC1 | C1=CCC1.O=CO | 22
CC(=C=C=O)C(O)O | CC#CC=O.O=CO | 3
CSNOCC(C)C(O)O | CCCONSC.O=CO | 5
CCC(N)COCO | CCC(C)N.O=CO | -11